Isomers, calculated energies in kcal/mol (gas phase, electronic energies; best shapes found)

isomer,energy
Nc1ccc(CPCCl)cc1,0.0
N=C1C=CC(CPCCl)=CC1,28.6 ± 0.8
N[C@H]1C=C[C@]2(C=C1)CP2CCl,37.3 ± 0.8

isomer,energy
OC/C=C/C=[OH+],0.0
O[C@@H]1C[C@@H]1C=[OH+],4.4 ± 0.2
O=C/C=C/C[OH2+],21.9 ± 0.2

isomer,energy
CC1C=N/C(=C\O)C1,0.0
CC1C=NC(CO)=C1,5.1 ± 0.6
C=CC1CC(CO)=N1,30.1 ± 0.6
C/C=C1\C=NC1CO,31.4 ± 0.6
C[C@@H]1[C@H]2N/C(=C/O)[C@@H]12,46.1 ± 0.6
C[C@@H]1[C@H]2N=C(CO)[C@@H]12,46.4 ± 0.6
CC1C#[N+][C-](CO)C1,66.9 ± 2.1

isomer,energy
C=C(C)C1=NOC1,0.0
C=C(C)C(=C)N=O,6.5 ± 2.1
CC1=C2CON2C1,48.7 ± 0.5

isomer,energy
C[C@@H]1COC[C@H](Br)C1,0.0
CC(C)CC(Br)C=O,5.0 ± 0.6
C=C(C)CC(Br)CO,11.7 ± 0.6
C=C(Br)CC(C)CO,14.9 ± 0.6

isomer,energy
CCC1=C(CCl)N(O)C(C)C1,0.0
CC/C=C(CC)\C(CCl)=N\O,7.7 ± 0.8
CCC/C(CC)=C(/CCl)N=O,18.7 ± 0.8

isomer,energy
C1=NCNC1,0.0
C/N=C\C=N,12.8 ± 0.3
C=NC1CN1,25.5 ± 0.3
C=N[CH-][NH+]=C,39.4 ± 0.3

isomer,energy
N#CCPCC(N)=O,0.0
N#CCPCC(=N)O,12.9 ± 0.6
N#CCP/C=C(\N)O,18.2 ± 0.6
N#CCP1CC1(N)O,28.9 ± 0.6
N=C1CP1CC(N)=O,29.3 ± 0.6

isomer,energy
C=C1C[C@@H](/C=N/N)[C@]1(C)F,0.0
C=C1C[C@@H](CN=N)[C@]1(C)F,6.2 ± 0.7
C#CC[C@@H](CN=N)[C@H](C)F,17.4 ± 0.7

isomer,energy
C=C=C(NO)/C(C)=C\N,0.0
C#C/C(=[NH+]/[O-])C(C)CN,5.1 ± 0.6
C#C/C(NO)=C(/C)CN,9.7 ± 0.6
C#C[C@@]1([C@H](C)CN)NO1,16.7 ± 0.6